Calculated reaction energies (electronic energies, gas phase; reactants and products apart; closed-shell steps only; ±0.6 kcal/mol)

CC(C)(C)N=C(N)N

| product | reaction energy (kcal/mol) |
|---|---|
| CC(C)(C)NC(=N)N | -2.4 |
| CC(C)(C)/N=C(\[NH-])[NH3+] | 34.0 |
| CC(C)(C)N=C=N.N | 17.9 |
| C.CC(C)=NC(=N)N | 11.8 |
| CC(C)=NC(C)(N)N | 10.8 |

CC[C@H](S)[C@H](C)CON

| product | reaction energy (kcal/mol) |
|---|---|
| CC.CC(C=S)CON | 21.4 |
| C/C=C(\S)C(C)CON.[H][H] | 32.8 |

CCC/C(SOCl)=C(\C)O

| product | reaction energy (kcal/mol) |
|---|---|
| CCCC(=S)C(C)=O.OCl | 2.7 |
| CCC/C([SH+]OCl)=C(\C)[O-] | 23.2 |
| C.CCCC(=C=O)SOCl | 16.8 |

C=C(C)OC(C)(S)CN

| product | reaction energy (kcal/mol) |
|---|---|
| CC(=S)CN.CC(C)=O | -1.0 |
| C=C(C)O.CC(=S)CN | 10.0 |
| C/C(S)=C/N.CC(C)=O | -5.4 |
| C/C(S)=C\N.CC(C)=O | -3.2 |
| C/C(S)=C/N.C=C(C)O | 5.7 |

CO[C@](C)(Br)[C@](C)(Br)SC

| product | reaction energy (kcal/mol) |
|---|---|
| Br.C=C(OC)C(C)(Br)SC | 18.2 |
| CO[C@@H](C)[C@](C)(Br)SCBr | 4.5 |
| COC(C)(C)C(Br)(Br)SC | 8.2 |

OCOCC=S.OCSC(F)S

| product | reaction energy (kcal/mol) |
|---|---|
| OCOC[C@H](S)S[C@@H](F)SCO | -22.9 |
| OCOC[CH-][SH+]SC(F)SCO | 20.4 |
| OCOCCSOCSC(F)S | -3.7 |
| OCOC1C([S-])SC(F)[S+]1CO.[H][H] | 31.8 |